Calculated reactions, lowest barriers found (gas phase, no zero-point energy; reactants and products apart; closed-shell steps only; machine-learned potential)

{"reactant": "Br.COCOCC(=O)O", "reactions_kj_mol": [{"product": "COCOCC(O)(O)Br", "barrier": 98, "reaction_energy": -7, "error": 3, "type": "addition"}, {"product": "COCOCC(=O)Br.O", "barrier": 125, "reaction_energy": 19, "error": 3}]}

---

{"reactant": "CC(C)COCOCC1CC1", "reactions_kj_mol": [{"product": "C=CCCOCOCC(C)C", "barrier": 309, "reaction_energy": -14, "error": 9}, {"product": "CC/C=C/OCOCC(C)C", "barrier": 347, "reaction_energy": -33, "error": 9}, {"product": "CC(C)COC=O.CC1CC1", "barrier": 393, "reaction_energy": -50, "error": 9}]}

---

{"reactant": "C#CCOC/C=C\\CS", "reactions_kj_mol": [{"product": "C=C=C.O=C/C=C\\CS", "barrier": 191, "reaction_energy": -5, "error": 3}, {"product": "C#CC=O.C=CCCS", "barrier": 198, "reaction_energy": 23, "error": 3}, {"product": "C#CCOCCC1CS1", "barrier": 230, "reaction_energy": -22, "error": 3}, {"product": "C#CCO/C=C/CCS", "barrier": 248, "reaction_energy": -15, "error": 9}]}

---

{"reactant": "C=CCOCOC", "reactions_kj_mol": [{"product": "C=CC.COC=O", "barrier": 193, "reaction_energy": -54, "error": 1, "type": "loss of propene"}, {"product": "C=CCOC.C=O", "barrier": 255, "reaction_energy": 72, "error": 1, "type": "loss of formaldehyde"}, {"product": "C=CC=O.COC", "barrier": 323, "reaction_energy": 37, "error": 1}, {"product": "COCOC1CC1", "barrier": 340, "reaction_energy": 35, "error": 1}, {"product": "C=C=C.COCO", "barrier": 357, "reaction_energy": 106, "error": 1}, {"product": "CCC1COCO1", "barrier": 366, "reaction_energy": -88, "error": 1}, {"product": "C.C=CCOC=O", "barrier": 373, "reaction_energy": -66, "error": 8, "type": "loss of methane"}, {"product": "COC1CCOC1", "barrier": 395, "reaction_energy": -55, "error": 9}, {"product": "C1CCOCOC1", "barrier": 416, "reaction_energy": -88, "error": 1}]}

---

{"reactant": "C=CC(N)C=O", "reactions_kj_mol": [{"product": "C/C=C/N.[C-]#[O+]", "barrier": 186, "reaction_energy": -21, "error": 2, "type": "loss of carbon monoxide"}, {"product": "C=CC(=[NH2+])C[O-]", "barrier": 196, "reaction_energy": 190, "error": 2, "type": "[1,2] hydrogen shift"}, {"product": "NC1(C=O)CC1", "barrier": 247, "reaction_energy": -2, "error": 2}, {"product": "C=[C-]C([NH3+])C=O", "barrier": 276, "reaction_energy": 266, "error": 2, "type": "[1,3] hydrogen shift"}, {"product": "C#C.N/C=C/O", "barrier": 290, "reaction_energy": 200, "error": 2, "type": "loss of acetylene"}, {"product": "NC1C=CCO1", "barrier": 292, "reaction_energy": -24, "error": 9}, {"product": "C=C/C(N)=C\\O", "barrier": 296, "reaction_energy": 14, "error": 2, "type": "[1,3] hydrogen shift"}, {"product": "C/C=C\\NC=O", "barrier": 313, "reaction_energy": -78, "error": 2}, {"product": "C[C@@H]1N[C@H]1C=O", "barrier": 328, "reaction_energy": 19, "error": 2}, {"product": "N[C@@H]1C=C[C@@H]1O", "barrier": 372, "reaction_energy": 59, "error": 2}, {"product": "C=C.N=CC=O", "barrier": 448, "reaction_energy": 92, "error": 2, "type": "loss of ethylene"}]}

---

{"reactant": "C=C(C)C=C=O.O=C=C1C=NC1", "reactions_kj_mol": [{"product": "CC1=CC(=O)C2C(=C=O)CN2C1", "barrier": 121, "reaction_energy": -160, "error": 4, "type": "[4+2] cycloaddition"}, {"product": "CC1=CC(=O)C(=O)C2(C=NC2)C1", "barrier": 146, "reaction_energy": -207, "error": 4, "type": "[4+2] cycloaddition"}, {"product": "CC1(C=C=O)CC(=O)C2=CN1C2", "barrier": 149, "reaction_energy": 89, "error": 4, "type": "[4+2] cycloaddition"}, {"product": "CC(C)(C=C=O)C1N=CC1=C=O", "barrier": 164, "reaction_energy": -106, "error": 4, "type": "addition"}]}